Computed reactions, easiest found (gas phase, electronic energies; reactants and products apart)

C[C@@H]1CC/C1=C\[C@](N)(Cl)CF

| product | barrier (kcal/mol) | reaction energy (kcal/mol) |
|---|---|---|
| CC1CC/C1=C\C(=N)CF.Cl | 18.3 ± 0.8 | 12.6 ± 0.8 |

CC(S)C=N.NC#C/C=C\O

| product | barrier (kcal/mol) | reaction energy (kcal/mol) |
|---|---|---|
| C[C@@H](S)[C@H]1N[C@@H](O)C=C=C1N | 32.1 ± 0.8 | -9.2 ± 0.8 |
| C/C(S)=C\NC(C#CN)CO | 45.0 ± 0.8 | -5.5 ± 0.8 |

CCC(C)(CC)C(=O)S

| product | barrier (kcal/mol) | reaction energy (kcal/mol) |
|---|---|---|
| CCC(C)(CC)C(O)=S | 30.6 ± 0.6 | 2.9 ± 0.6 |
| CCC(C)CC.O=C=S | 72.3 ± 0.6 | -4.8 ± 0.6 |
| CCC(=O)C(C)(S)CC | 76.2 ± 0.6 | 5.4 ± 0.6 |
| C/C=C(/C)CC.O=CS | 83.3 ± 0.6 | 28.9 ± 0.6 |

C=CN/N=C/O.CC1=C=C(N)S1

| product | barrier (kcal/mol) | reaction energy (kcal/mol) |
|---|---|---|
| C=C[N-]/[NH+]=C/O.CC1=CC(=N)S1 | -6.2 ± 0.8 | -22.1 ± 0.8 |

O=C(Cl)CNS

| product | barrier (kcal/mol) | reaction energy (kcal/mol) |
|---|---|---|
| Cl.O=C1CNS1 | 37.6 ± 0.4 | 14.9 ± 0.4 |
| C=NS.Cl.[C-]#[O+] | 37.8 ± 0.4 | 23.6 ± 0.4 |
| Cl.O=C=CNS | 49.8 ± 0.4 | 33.4 ± 0.4 |

C[C@@]12C[C@H]1CPSS2

| product | barrier (kcal/mol) | reaction energy (kcal/mol) |
|---|---|---|
| CC1C=CCPSS1 | 48.1 ± 0.6 | -21.3 ± 0.6 |
| CC1CC=CPSS1 | 51.4 ± 0.6 | -19.4 ± 0.6 |
| C[C@@]1(S)C[C@H]1CP=S | 60.3 ± 0.6 | -2.8 ± 0.6 |

CCO[C@@]1(S)NB[C@H](C)C1=O

| product | barrier (kcal/mol) | reaction energy (kcal/mol) |
|---|---|---|
| CCO[C@@]12NB[C@H](C)[C@]1(O)S2 | 29.2 ± 0.8 | 8.0 ± 0.8 |
| CC1BNC(=S)C1=O.CCO | 37.7 ± 0.8 | 8.3 ± 0.8 |
| CCOC1=NBC(C)C1=O.S | 48.2 ± 0.8 | 24.0 ± 0.8 |
| CCOC12[NH2+][BH-](S1)C(C)C2=O | 49.5 ± 0.8 | 10.2 ± 0.8 |
| C=C.C[C@H]1BN[C@@](O)(S)C1=O | 68.9 ± 0.8 | 18.4 ± 0.8 |

N=CCSCO

| product | barrier (kcal/mol) | reaction energy (kcal/mol) |
|---|---|---|
| C=CN.OC=S | 45.6 ± 0.4 | 9.5 ± 0.4 |
| NC1CSCO1 | 49.2 ± 0.4 | -11.2 ± 0.4 |
| C=O.N=CCS | 54.6 ± 0.4 | 19.0 ± 0.4 |
| N=CCSC=O.[H][H] | 97.2 ± 0.4 | 17.9 ± 0.5 |
| C#N.CSCO | 104.9 ± 0.4 | 8.6 ± 0.4 |